Computed reactant, transition state and product (gas phase, electronic energies; machine-learned potential, ±2 kJ/mol)

Nc1ccc(C2CCC(=O)N2)cc1 → N=C1C=CC(C2CCC(=O)N2)=CC1 (hydrogen shift)

Start (Å)
O -0.6 2.3 3.8
C -0.8 1.9 2.6
N -0.5 0.7 2.1
C -1.0 0.4 0.8
C -1.2 1.9 0.3
C -1.5 2.7 1.5
C -0.1 -0.4 -0.0
C 1.3 -0.2 -0.0
C 2.1 -1.0 -0.8
C 1.5 -2.0 -1.7
N 2.4 -2.8 -2.5
C 0.2 -2.2 -1.7
C -0.7 -1.4 -0.9
H -0.2 -0.1 2.7
H -2.0 -0.1 0.8
H -0.3 2.2 -0.2
H -2.0 1.9 -0.5
H -1.2 3.7 1.5
H -2.6 2.7 1.7
H 1.7 0.5 0.6
H 3.2 -0.9 -0.8
H 3.3 -2.4 -2.7
H 2.0 -3.2 -3.3
H -0.3 -2.9 -2.4
H -1.7 -1.6 -0.9

Saddle point (Å), 343 kJ/mol above the start
O -0.4 2.1 3.8
C -0.7 1.8 2.7
N -0.3 0.6 2.1
C -0.9 0.4 0.8
C -1.3 1.8 0.3
C -1.5 2.6 1.6
C -0.1 -0.4 -0.1
C 1.3 -0.3 -0.1
C 2.1 -1.0 -1.1
C 1.4 -2.0 -1.9
N 2.3 -3.0 -2.1
C 0.0 -1.9 -2.1
C -0.7 -1.2 -1.2
H 0.0 -0.1 2.7
H -1.9 -0.2 0.9
H -0.4 2.2 -0.1
H -2.1 1.8 -0.4
H -1.2 3.6 1.6
H -2.6 2.5 1.9
H 1.8 0.4 0.6
H 2.8 -0.4 -1.6
H 3.0 -2.1 -1.2
H 2.2 -3.6 -2.9
H -0.5 -2.5 -2.8
H -1.8 -1.2 -1.2

Product (Å), 117 kJ/mol from the start
O -0.5 2.3 3.7
C -0.7 1.9 2.6
N -0.3 0.7 2.1
C -0.9 0.3 0.8
C -1.3 1.7 0.3
C -1.6 2.5 1.5
C 0.0 -0.4 -0.1
C 1.4 -0.5 0.1
C 2.3 -1.2 -0.9
C 1.6 -2.1 -1.9
N 2.2 -3.0 -2.4
C 0.1 -1.9 -2.1
C -0.6 -1.1 -1.2
H 0.2 0.0 2.7
H -1.8 -0.3 1.0
H -0.5 2.1 -0.3
H -2.2 1.6 -0.4
H -1.4 3.6 1.5
H -2.6 2.4 1.9
H 1.8 0.0 0.9
H 2.8 -0.4 -1.5
H 3.1 -1.7 -0.4
H 1.6 -3.5 -3.1
H -0.4 -2.4 -2.9
H -1.6 -1.0 -1.4

Changing bonds at start, saddle and product (Å; atoms numbered as listed): N11–H22 1.01, 1.40, 2.55; C9–H22 2.58, 1.44, 1.09


CCC(=O)C#CC#N → C=C.N#CC=C=C=O (loss of ethylene)

Start (Å)
C -1.1 -1.1 0.8
C -1.4 0.3 0.3
C -0.1 1.2 0.4
O -0.0 2.2 1.1
C 1.0 0.7 -0.4
C 1.9 0.3 -1.1
C 3.0 -0.1 -1.8
N 3.9 -0.5 -2.5
H -0.8 -1.1 1.9
H -0.3 -1.6 0.3
H -2.0 -1.7 0.8
H -2.1 0.8 0.9
H -1.7 0.3 -0.7

Saddle point (Å), 228 kJ/mol above the start
C -0.8 -1.1 0.5
C -1.3 0.3 0.6
C -0.2 1.7 0.0
O -0.8 2.7 0.2
C 1.0 1.2 -0.6
C 1.3 -0.1 -0.6
C 2.5 -0.7 -1.2
N 3.4 -1.3 -1.6
H -0.4 -1.6 1.4
H 0.5 -0.8 -0.2
H -1.2 -1.7 -0.3
H -1.3 0.7 1.6
H -2.1 0.5 0.0

Product (Å), 124 kJ/mol from the start
C -1.4 -1.4 0.8
C -1.8 -0.1 0.9
C 0.3 2.1 -0.3
O -0.5 3.0 0.0
C 1.3 1.4 -0.7
C 1.5 0.1 -0.7
C 2.7 -0.4 -1.3
N 3.7 -0.9 -1.8
H -0.8 -1.9 1.6
H 0.9 -0.7 -0.4
H -1.6 -2.0 -0.1
H -1.6 0.4 1.8
H -2.4 0.3 0.1

Bond lengths, start to saddle to product (Å; atoms in order): C1–H10 1.09, 1.53, 2.59; C2–C3 1.50, 1.89, 3.26; C6–H10 3.28, 1.20, 1.09


BC1(O)COC1=O → O=C1BC(O)CO1

Start (Å)
B -1.5 0.2 0.3
C 0.0 0.2 -0.2
O 0.4 1.2 -1.1
C 1.1 -0.1 0.9
O 1.2 -1.5 0.4
C 0.3 -1.2 -0.6
O 0.1 -2.0 -1.5
H -2.3 0.9 -0.2
H -1.7 -0.5 1.2
H -0.4 1.6 -1.6
H 0.8 0.0 1.9
H 2.0 0.5 0.7

Saddle point (Å), 25 kJ/mol above the start
B -1.4 0.0 0.1
C 0.0 0.6 0.0
O 0.5 1.5 -0.9
C 1.1 -0.0 0.9
O 1.0 -1.4 0.4
C 0.1 -1.2 -0.5
O -0.3 -2.0 -1.4
H -2.2 0.3 -0.7
H -1.6 -0.6 1.1
H -0.3 1.8 -1.4
H 0.9 0.1 1.9
H 2.1 0.4 0.6

Product (Å), -52 kJ/mol from the start
B -0.9 -0.2 -0.7
C -0.0 0.7 0.1
O 0.1 2.0 0.3
C 1.1 -0.1 0.6
O 0.8 -1.5 0.4
C -0.3 -1.6 -0.5
O -0.6 -2.7 -0.9
H -1.9 0.1 -1.3
H -1.0 0.2 0.7
H -0.5 2.5 -0.4
H 1.3 -0.0 1.7
H 2.0 0.2 0.1

Bond lengths, start to saddle to product (Å; atoms in order): B1–H9 1.19, 1.19, 1.50; C2–C6 1.56, 1.87, 2.40; B1–C6 2.50, 2.01, 1.60; C2–H9 2.37, 2.31, 1.22